Easiest reactions found, calculated (gas phase, electronic energies; reactants and products apart; closed-shell steps only)

reactant: CSC1CN(O)ON1
product: CSC(CN=O)NO
barrier: 36.7 ± 0.7 kcal/mol
reaction energy: -2.9 ± 0.6 kcal/mol

reactant: CSC1CN(O)ON1
product: CS.ON1CC=NO1
barrier: 58.2 ± 0.6 kcal/mol
reaction energy: 11.8 ± 0.6 kcal/mol

reactant: CSC1CN(O)ON1
product: CSC(C)NON=O
barrier: 99.2 ± 0.6 kcal/mol
reaction energy: -4.4 ± 0.6 kcal/mol


reactant: CC(C)[C@]1(C)N=CN[C@H]1C
product: C/C=[NH+]\[CH-]/N=C(\C)C(C)C
barrier: 69.9 ± 0.7 kcal/mol
reaction energy: 41.8 ± 0.8 kcal/mol

reactant: CC(C)[C@]1(C)N=CN[C@H]1C
product: C.CC(C)C1=NC=NC1C
barrier: 76.6 ± 0.7 kcal/mol
reaction energy: 12.4 ± 0.7 kcal/mol

reactant: CC(C)[C@]1(C)N=CN[C@H]1C
product: [C-]#[N+][C@@](C)(C(C)C)[C@H](C)N
barrier: 82.9 ± 0.7 kcal/mol
reaction energy: 22.2 ± 0.7 kcal/mol

reactant: CC(C)[C@]1(C)N=CN[C@H]1C
product: C=NC(C)(C(C)=N)C(C)C
barrier: 97.7 ± 0.8 kcal/mol
reaction energy: 22.3 ± 0.7 kcal/mol


reactant: C=C(O)C1C=C(N)C1(C)C
product: C=C1O[C@]2(N)C[C@H]1C2(C)C
barrier: 40.0 ± 0.7 kcal/mol
reaction energy: -1.5 ± 0.7 kcal/mol

reactant: C=C(O)C1C=C(N)C1(C)C
product: C=C(O)C1CC(=N)C1(C)C
barrier: 80.3 ± 0.7 kcal/mol
reaction energy: -3.9 ± 0.7 kcal/mol

reactant: C=C(O)C1C=C(N)C1(C)C
product: C=C=C1C=C(N)C1(C)C.O
barrier: 87.6 ± 0.7 kcal/mol
reaction energy: 28.5 ± 0.7 kcal/mol

reactant: C=C(O)C1C=C(N)C1(C)C
product: C=C(O)C(C=C=N)C(C)C
barrier: 92.2 ± 0.7 kcal/mol
reaction energy: 4.9 ± 0.7 kcal/mol

reactant: C=C(O)C1C=C(N)C1(C)C
product: C=C(O)/C=C\C(=N)C(C)C
barrier: 95.0 ± 2.1 kcal/mol
reaction energy: -11.2 ± 0.7 kcal/mol


reactant: OC[SiH](Br)S/N=C\S
product: OC[SiH](/N=C/S)SBr
barrier: 38.9 ± 0.6 kcal/mol
reaction energy: 8.2 ± 0.6 kcal/mol

reactant: OC[SiH](Br)S/N=C\S
product: OC[SiH](Br)SNC=S
barrier: 59.3 ± 0.6 kcal/mol
reaction energy: -1.7 ± 0.6 kcal/mol

reactant: OC[SiH](Br)S/N=C\S
product: C[Si](O)(Br)S/N=C\S
barrier: 59.5 ± 0.6 kcal/mol
reaction energy: -53.6 ± 0.6 kcal/mol

reactant: OC[SiH](Br)S/N=C\S
product: OC[SiH](Br)SN[C]S
barrier: 73.9 ± 0.6 kcal/mol
reaction energy: 30.2 ± 0.6 kcal/mol


reactant: N#CC[C@H]1N[C@@H]1c1ccc(F)cc1
product: N#CC/C=[NH+]/[CH-]c1ccc(F)cc1
barrier: 41.3 ± 0.9 kcal/mol
reaction energy: 20.9 ± 0.9 kcal/mol

reactant: N#CC[C@H]1N[C@@H]1c1ccc(F)cc1
product: N#CC/C=[NH+]\[CH-]c1ccc(F)cc1
barrier: 50.6 ± 0.9 kcal/mol
reaction energy: 17.4 ± 0.9 kcal/mol

reactant: N#CC[C@H]1N[C@@H]1c1ccc(F)cc1
product: N#C/C=C\C(N)c1ccc(F)cc1
barrier: 59.6 ± 0.9 kcal/mol
reaction energy: -7.5 ± 0.9 kcal/mol

reactant: N#CC[C@H]1N[C@@H]1c1ccc(F)cc1
product: N#CCC1[NH2+][C-]1c1ccc(F)cc1
barrier: 63.1 ± 0.9 kcal/mol
reaction energy: 47.9 ± 0.9 kcal/mol

reactant: N#CC[C@H]1N[C@@H]1c1ccc(F)cc1
product: C=C=N.Fc1ccc(C2C=N2)cc1
barrier: 65.8 ± 0.9 kcal/mol
reaction energy: 57.9 ± 0.9 kcal/mol

reactant: N#CC[C@H]1N[C@@H]1c1ccc(F)cc1
product: N#CC/C=N/Cc1ccc(F)cc1
barrier: 68.6 ± 0.9 kcal/mol
reaction energy: -7.1 ± 0.9 kcal/mol

reactant: N#CC[C@H]1N[C@@H]1c1ccc(F)cc1
product: N#CCC/N=C/c1ccc(F)cc1
barrier: 70.4 ± 0.9 kcal/mol
reaction energy: -13.4 ± 0.9 kcal/mol

reactant: N#CC[C@H]1N[C@@H]1c1ccc(F)cc1
product: N#CCC(=N)/C=C1/C=CC(F)=CC1
barrier: 81.3 ± 2.2 kcal/mol
reaction energy: 12.1 ± 0.9 kcal/mol

reactant: N#CC[C@H]1N[C@@H]1c1ccc(F)cc1
product: N=C1C[C@@H]2[C@@H](c3ccc(F)cc3)N12
barrier: 94.0 ± 0.9 kcal/mol
reaction energy: 22.7 ± 0.9 kcal/mol


reactant: CC(C)C(C=O)(ON)C(C)C
product: CC(C)C(=O)C(C)C.N.[C-]#[O+]
barrier: 45.7 ± 0.9 kcal/mol
reaction energy: -39.4 ± 0.8 kcal/mol

reactant: CC(C)C(C=O)(ON)C(C)C
product: CC(C)C1(C(C)C)ONC1O
barrier: 48.4 ± 0.8 kcal/mol
reaction energy: 7.6 ± 0.8 kcal/mol


reactant: COCC1=NNC1=O
product: COCC(=C=O)N=N
barrier: 19.1 ± 0.6 kcal/mol
reaction energy: 3.8 ± 0.6 kcal/mol

reactant: COCC1=NNC1=O
product: COCC#N.N=C=O
barrier: 28.8 ± 0.6 kcal/mol
reaction energy: -39.2 ± 0.6 kcal/mol

reactant: COCC1=NNC1=O
product: COCC1=NN=C1O
barrier: 73.9 ± 0.6 kcal/mol
reaction energy: 27.0 ± 0.6 kcal/mol


reactant: C=C(O)P(C)N.CSSC(=N)O
product: CSSC(N)(O)CC(=O)P(C)N
barrier: 19.9 ± 0.8 kcal/mol
reaction energy: -21.7 ± 0.9 kcal/mol


reactant: C1=NCCOC1.NC1=COCO1
product: N=C1OCO[C@H]1[C@@H]1COCCN1
barrier: 11.3 ± 0.8 kcal/mol
reaction energy: -38.5 ± 0.8 kcal/mol

reactant: C1=NCCOC1.NC1=COCO1
product: N[C@H]1OCO[C@@H]1N1C=COCC1
barrier: 43.0 ± 0.9 kcal/mol
reaction energy: -26.9 ± 0.9 kcal/mol


reactant: C=C[C@H]1N[C@@H]1c1ccc(F)cc1
product: C/C=C\C(=N)c1ccc(F)cc1
barrier: 57.8 ± 0.8 kcal/mol
reaction energy: -20.2 ± 0.8 kcal/mol

reactant: C=C[C@H]1N[C@@H]1c1ccc(F)cc1
product: C=CC(=N)Cc1ccc(F)cc1
barrier: 60.7 ± 2.2 kcal/mol
reaction energy: -18.4 ± 0.8 kcal/mol


reactant: CS(=O)C1NC1Cl
product: CSO.ClC1C=N1
barrier: 31.5 ± 0.5 kcal/mol
reaction energy: 27.3 ± 0.5 kcal/mol

reactant: CS(=O)C1NC1Cl
product: C[S+](O)[C-]1NC1Cl
barrier: 49.6 ± 0.5 kcal/mol
reaction energy: 38.8 ± 0.5 kcal/mol

reactant: CS(=O)C1NC1Cl
product: [CH2-][S+](O)C1NC1Cl
barrier: 55.6 ± 0.5 kcal/mol
reaction energy: 30.3 ± 0.5 kcal/mol

reactant: CS(=O)C1NC1Cl
product: CS(=O)C(Cl)C=N
barrier: 62.0 ± 2.1 kcal/mol
reaction energy: -10.7 ± 0.5 kcal/mol

reactant: CS(=O)C1NC1Cl
product: C[S+](O)[CH-]C(=N)Cl
barrier: 68.7 ± 2.1 kcal/mol
reaction energy: -2.0 ± 0.5 kcal/mol


reactant: FC(F)(F)O[C@H]1N[C@@H]1c1ccncc1
product: C1=NC1c1ccncc1.OC(F)(F)F
barrier: 56.9 ± 1.0 kcal/mol
reaction energy: 21.5 ± 1.0 kcal/mol

reactant: FC(F)(F)O[C@H]1N[C@@H]1c1ccncc1
product: NC([C]OC(F)(F)F)c1ccncc1
barrier: 59.2 ± 1.0 kcal/mol
reaction energy: 41.1 ± 1.0 kcal/mol

reactant: FC(F)(F)O[C@H]1N[C@@H]1c1ccncc1
product: FC(F)(F)O/C=N/C=C1/C=CN=CC1
barrier: 74.1 ± 1.0 kcal/mol
reaction energy: 11.1 ± 1.0 kcal/mol

reactant: FC(F)(F)O[C@H]1N[C@@H]1c1ccncc1
product: N=C(/C=C1/C=CN=CC1)OC(F)(F)F
barrier: 79.7 ± 2.2 kcal/mol
reaction energy: 5.3 ± 1.0 kcal/mol

reactant: FC(F)(F)O[C@H]1N[C@@H]1c1ccncc1
product: O=CC(NC(F)(F)F)c1ccncc1
barrier: 87.8 ± 1.0 kcal/mol
reaction energy: -19.6 ± 1.0 kcal/mol